Computed reactions, easiest found (electronic energies, gas phase; products apart; ±1.7 kJ/mol)

Start: N#CCC(O)S
- N#CCC=S.O: ΔE = 66 kJ/mol, activation energy 181 kJ/mol
- C=C=N.OC=S: ΔE = 151 kJ/mol, activation energy 203 kJ/mol
- N#CCC=O.S: ΔE = 61 kJ/mol, activation energy 216 kJ/mol
- C=C=N.O=CS: ΔE = 147 kJ/mol, activation energy 216 kJ/mol
- N#C/C=C/O.S: ΔE = 73 kJ/mol, activation energy 268 kJ/mol
- N#C/C=C/S.O: ΔE = 53 kJ/mol, activation energy 276 kJ/mol
- CC#N.OC=S: ΔE = 34 kJ/mol, activation energy 326 kJ/mol

* * *

Start: C#CC(O)S
- C#CC=S.O: ΔE = 41 kJ/mol, activation energy 175 kJ/mol
- C#CC=O.S: ΔE = 50 kJ/mol, activation energy 202 kJ/mol
- OC=C=CS: ΔE = -16 kJ/mol, activation energy 229 kJ/mol
- C=C(S)C=O: ΔE = -130 kJ/mol, activation energy 231 kJ/mol
- C=C1SC1O: ΔE = -54 kJ/mol, activation energy 251 kJ/mol

* * *

Start: CS(=O)C(O)S
- C[S+](O)C(O)[S-]: ΔE = 28 kJ/mol, activation energy 29 kJ/mol
- CSO.O=CS: ΔE = 21 kJ/mol, activation energy 48 kJ/mol
- C[SH]=O.O=CS: ΔE = 72 kJ/mol, activation energy 202 kJ/mol
- CSO.O[C]S: ΔE = 202 kJ/mol, activation energy 212 kJ/mol
- CS(=O)C=O.S: ΔE = 72 kJ/mol, activation energy 221 kJ/mol
- [CH2-][S+](O)C(O)S: ΔE = 119 kJ/mol, activation energy 227 kJ/mol

* * *

Start: O=CC(O)S
- O.O=CC=S: ΔE = 64 kJ/mol, activation energy 158 kJ/mol
- O[C@@H]1S[C@H]1O: ΔE = 34 kJ/mol, activation energy 161 kJ/mol
- O=C(S)CO: ΔE = -35 kJ/mol, activation energy 197 kJ/mol
- O[C@@H]1O[C@H]1S: ΔE = 80 kJ/mol, activation energy 227 kJ/mol
- O=CC=O.S: ΔE = 75 kJ/mol, activation energy 228 kJ/mol
- OC=S.[C-]#[O+].[H][H]: ΔE = 95 kJ/mol, activation energy 249 kJ/mol
- C=O.OC=S: ΔE = 73 kJ/mol, activation energy 293 kJ/mol
- O/C=C(/O)S: ΔE = 31 kJ/mol, activation energy 304 kJ/mol